Computed reactions and their energies (gas phase, electronic energies; products apart; closed-shell steps only; from a machine-learned potential, ±0.4 kcal/mol)

reactant: C[S:1]/C(=C(\F)Br)[NH2:2]
product: C[SH+:1]/C(=C(\F)Br)[NH-:2]
bonds: broken N2–H3; formed S1–H3
reaction energy: 58.0 kcal/mol

reactant: N/[C:3]([S:2][CH3:1])=[C:4](/F)Br
product: N[C@:3]1([CH3:1])[S:2][C@:4]1(F)Br
bonds: broken C1–S2; formed C1–C3, S2–C4
reaction energy: -6.8 kcal/mol

reactant: N/C([S:2][CH3:1])=[C:3](/F)Br
product: NC(=[S:2])[C:3](F)(Br)[CH3:1]
bonds: broken C1–S2; formed C1–C3
reaction energy: -25.2 kcal/mol

reactant: O/C([CH3:1])=[C:2]1\CC[C:3](=[O:4])O1
product: OC(=[CH2:1])[C@:2]12CC[C@@:3]1([OH:4])O2
bonds: broken C1–H5; formed C2–C3, O4–H5
reaction energy: 49.4 kcal/mol

reactant: C/C(O)=C1/C[CH2:1]C(=[O:2])O1
product: C/C(O)=C1/C[CH:1]=C([OH:2])O1
bonds: broken C1–H3; formed O2–H3
reaction energy: 24.0 kcal/mol

reactant: C/C([OH:1])=[C:2]1/CC[C:3](=[O:4])O1
product: CC(=[O:1])[C@:2]12CC[C@@:3]1([OH:4])O2
bonds: broken O1–H5; formed C2–C3, O4–H5
reaction energy: 40.6 kcal/mol

reactant: C/[C:1](O)=C1/C[CH2:2][C:3](=O)[O:4]1
product: C[CH:1](O)C(C[CH:2]=[C:3]=O)=[O:4]
bonds: broken C2–H5, C3–O4; formed C1–H5
reaction energy: 20.7 kcal/mol

reactant: O=C1CC/C(=[C:2](/[CH3:1])[OH:3])O1
product: O=C1CCC(=[C:2]=[O:3])O1.[CH4:1]
bonds: broken C1–C2, O3–H4; formed C1–H4
reaction energy: 28.8 kcal/mol

reactant: C/C(=C1\OC(=O)[CH2:3][CH2:2]1)[OH:1]
product: CC(C(OC(=O)[CH3:3])=[CH2:2])=[O:1]
bonds: broken O1–H4, C2–C3; formed C3–H4
reaction energy: 4.2 kcal/mol